Loss of methylamine: 5 computed examples (electronic energies, gas phase; products apart; closed-shell steps only; from a machine-learned potential)

(barrier, reaction energy; kcal/mol)
C=N[C@@H](SCN)[C@]1(F)CN1C | C=NC(=S)C1(F)CN1C.CN | 55.7 ± 0.8 | +16.7 ± 0.8
CO[C@@H](N)[C@H]([SiH3])S | CN.O=CC([SiH3])S | 72.6 ± 0.5 | +12.8 ± 0.5
CNC(C)(S)SC | C=C(S)SC.CN | 72.7 ± 0.5 | +20.5 ± 0.5
CNC(C)(COC)COCS | C=C(COC)COCS.CN | 77.6 ± 0.8 | +20.9 ± 0.8
NCC(N)=O | CN.N=C=O | 88.9 ± 0.3 | +19.2 ± 0.3